Computed reactions and their energies (gas phase, electronic energies; products apart; machine-learned potential, ±0.5 kcal/mol)

Reactions of ClC1=C=CCSC1
- C=CC#CCl.C=S: ΔE = +31.2 kcal/mol  (retro-[4+2] cycloaddition)
- C=C(Cl)/C=C/C=S: ΔE = -24.6 kcal/mol
- C1#CCSC=C1.Cl: ΔE = +27.6 kcal/mol  (loss of hydrogen chloride)
- ClC1C#CCSC1: ΔE = +11.1 kcal/mol  ([1,3] shift of a group)